Loss of chloride, calculated barrier and reaction energy (gas phase, no zero-point energy; relative to separate molecules; products in contact; closed-shell steps only; ±0.8 kcal/mol)

(barrier, reaction energy; kcal/mol)
- C/C(Cl)=C(\N)O.O[C@H]1NN[C@@H]1Cl → CC(Cl)C(=[NH2+])O.OC1C=NN1.[Cl-]: 16, -9
- CN(P)C([SiH3])(Cl)C(N)=O → C[N+](=P)/C([SiH3])=C(/N)O.[Cl-]: 37, +31
- C=NO[C@H]1O[C@H](N)CN1Cl → C=NOC1=[NH+]CC(N)O1.[Cl-]: 52, -23
- C[C@H]1C[C@@](O)([C@H](N)Cl)N(C)N1 → CC1CC(O)([C]N)[NH+](C)N1.[Cl-]: 66, +41